Lowest calculated barriers found (electronic energies, gas phase; reactants and products apart; closed-shell steps only; from a machine-learned potential)

CC1=C(ON)OCC1O

| product | barrier (kcal/mol) | reaction energy (kcal/mol) | kind |
|---|---|---|---|
| C[C@@]1(N)C(=O)OC[C@@H]1O | 22.0 ± 2.1 | -67.5 ± 0.6 | [1,3] shift of a group |
| C[C@@H]1[C@@H]2CO[C@@]1(ON)O2 | 58.1 ± 0.7 | 13.7 ± 0.6 |  |

---

CSN[C@@H](C)[C@](C)(O)CN

| product | barrier (kcal/mol) | reaction energy (kcal/mol) | kind |
|---|---|---|---|
| C=C(CN)C(C)NSC.O | 73.7 ± 0.7 | 20.1 ± 0.7 | loss of water |
| C.CSNC(C)C(=O)CN | 87.5 ± 0.7 | 11.8 ± 0.7 | loss of methane |
| CN.CSNC(C)C(C)=O | 97.1 ± 0.7 | 15.8 ± 0.7 | loss of methylamine |
| C.CSN/C(C)=C(\O)CN | 117.9 ± 0.7 | 22.0 ± 0.7 | loss of methane |

---

C[C@@H](O)[C@](C)(F)C(=S)CN

| product | barrier (kcal/mol) | reaction energy (kcal/mol) | kind |
|---|---|---|---|
| C/C(F)=C(\S)CN.CC=O | 36.5 ± 0.7 | 17.4 ± 0.7 | loss of acetaldehyde |
| C[C@@H](O)[C@](C)(F)[C@@]1(S)CN1 | 48.6 ± 0.7 | 13.1 ± 0.7 |  |
| C/C(O)=C(/C)C(=S)CN.F | 68.5 ± 0.7 | 9.0 ± 0.7 | loss of hydrogen fluoride |
| C=CC(C)(F)C(=S)CN.O | 70.5 ± 0.7 | 16.6 ± 0.7 | loss of water |
| C.CC(F)(C=O)C(=S)CN | 93.0 ± 2.1 | 17.0 ± 0.7 | loss of methane |

---

CC(F)Br.SC1=CC=CC1

| product | barrier (kcal/mol) | reaction energy (kcal/mol) | kind |
|---|---|---|---|
| C[C@@](F)(Br)[C@]1(S)C=CCC1 | 50.4 ± 2.1 | -21.5 ± 0.7 | addition |
| C[C@@](F)(Br)[C@@]1(S)C=CCC1 | 51.7 ± 2.1 | -21.4 ± 0.7 | addition |
| C[C@@](F)(Br)[C@@H]1C=C[C@@H](S)C1 | 54.6 ± 0.7 | -22.4 ± 0.7 | addition |
| C[C@@H](F)[C@]1(S)C=C[C@H](Br)C1 | 55.9 ± 2.2 | -21.7 ± 0.7 |  |
| F[C@@H](Br)C[C@H]1C=C[C@H](S)C1 | 57.7 ± 0.7 | -17.6 ± 0.7 | addition |